Easiest reactions found, calculated (gas phase, no zero-point energy; products apart; from a machine-learned potential)

Reactions of C=C/C=C(\C=O)C(C)(C)C

| product | barrier (kJ/mol) | reaction energy (kJ/mol) |
|---|---|---|
| CC(C)(C)C1=COCC=C1 | 105 ± 2 | +2 ± 2 |
| C/C=C\C(=C=O)C(C)(C)C | 134 ± 2 | +3 ± 2 |
| CC(C)(C)C1C=CCC1=O | 250 ± 9 | -82 ± 2 |

---

Reactions of C=C/C=C(\C=O)CCl

| product | barrier (kJ/mol) | reaction energy (kJ/mol) |
|---|---|---|
| ClCC1=COCC=C1 | 97 ± 2 | -6 ± 2 |
| C/C=C\C(=C=O)CCl | 142 ± 2 | +12 ± 2 |
| C=C=C/C(=C\O)CCl | 176 ± 2 | +78 ± 2 |
| O=C1CC=CC1CCl | 201 ± 2 | -76 ± 2 |
| C/C=C\C(C=O)=C/Cl | 296 ± 3 | +5 ± 2 |

---

Reactions of C=C/C=C(/C(=C)C)C(=O)OC(F)(F)F

| product | barrier (kJ/mol) | reaction energy (kJ/mol) |
|---|---|---|
| C=CC1CC(C)=C1C(=O)OC(F)(F)F | 156 ± 4 | +25 ± 4 |
| C=C(C)C(=C=O)/C=C\COC(F)(F)F | 199 ± 4 | +65 ± 4 |
| C=C(C)[C@@]12C=CC[C@]1(OC(F)(F)F)O2 | 215 ± 9 | +75 ± 4 |

---

Reactions of C=C/C=C\C(=O)OC(C)=O

| product | barrier (kJ/mol) | reaction energy (kJ/mol) |
|---|---|---|
| CC(=O)OC1=CC=CCO1 | 117 ± 2 | +25 ± 2 |
| C=CC(C=C=O)OC(C)=O | 152 ± 2 | +54 ± 2 |
| C=C/C=C\C(=O)O.C=C=O | 157 ± 2 | +100 ± 2 |
| CC(=O)OC1C=CCC1=O | 291 ± 2 | -28 ± 2 |

---

Reactions of C=C/C=C\C(=O)[N+](=O)[O-]

| product | barrier (kJ/mol) | reaction energy (kJ/mol) |
|---|---|---|
| C=C/C=C\C(=O)ON=O | 135 ± 3 | -50 ± 3 |
| C=CC(C=C=O)ON=O | 143 ± 3 | +34 ± 3 |
| C=CC=C=C=O.O=NO | 177 ± 3 | +139 ± 3 |

---

Reactions of C=C/C=C(\C=O)C(C)C

| product | barrier (kJ/mol) | reaction energy (kJ/mol) |
|---|---|---|
| CC(C)C1=COCC=C1 | 106 ± 2 | -1 ± 2 |
| C/C=C\C(=C=O)C(C)C | 140 ± 2 | +13 ± 2 |
| CC(C)[C@@]12C=CC[C@@H]1O2 | 240 ± 9 | +27 ± 2 |
| CC(C)C1C=CCC1=O | 261 ± 9 | -73 ± 2 |
| CC(C)/C(=C/O)C1C=C1 | 309 ± 2 | +192 ± 2 |